Calculated reactions, lowest barriers found (electronic energies, gas phase; reactants and products apart; closed-shell steps only; from a machine-learned potential)

C/C(SN)=C(\C)C(C)C

| product | barrier (kcal/mol) | reaction energy (kcal/mol) |
|---|---|---|
| CC(=S)C(C)=C(C)C.N | 63.3 ± 2.1 | 5.7 ± 0.6 |
| CC(=S=N)C(C)C(C)C | 80.2 ± 0.6 | 17.3 ± 0.6 |

---

C=C(CCl)C(=N)N=O

| product | barrier (kcal/mol) | reaction energy (kcal/mol) |
|---|---|---|
| [NH-]C1=C(CCl)C[N+]1=O | 38.8 ± 2.1 | 27.2 ± 2.1 |
| C=C(C#N)CCl.N=O | 44.6 ± 2.1 | 12.1 ± 2.1 |

---

CCC1N=CCC1(C)C

| product | barrier (kcal/mol) | reaction energy (kcal/mol) |
|---|---|---|
| C=C.CC1(C)C=NCC1 | 62.4 ± 0.6 | 28.0 ± 0.6 |
| CCC1=[NH+][CH-]CC1(C)C | 75.3 ± 0.6 | 37.5 ± 0.6 |
| [C-]#[N+]C(CC)C(C)(C)C | 82.9 ± 0.6 | 15.0 ± 0.7 |
| CC/C=N/C=C\C(C)C | 92.4 ± 0.7 | 16.7 ± 0.6 |

---

CCC(N)(CC=O)C[SiH2]F

| product | barrier (kcal/mol) | reaction energy (kcal/mol) |
|---|---|---|
| C/C=C(/N)C[SiH2]F.C=CO | 49.1 ± 0.7 | 26.9 ± 0.7 |
| CCC(N)(/C=C/O)C[SiH2]F | 70.7 ± 0.7 | 8.8 ± 0.7 |
| CCC(N)(/C=C\O)C[SiH2]F | 72.6 ± 0.7 | 10.6 ± 0.7 |
| C/C=C(/N)CC=O.C[SiH2]F | 81.7 ± 0.8 | 16.8 ± 0.7 |
| CC.N=C(CC=O)C[SiH2]F | 101.3 ± 0.7 | 15.8 ± 0.7 |

---

CC(Cl)[N+](=O)[O-]

| product | barrier (kcal/mol) | reaction energy (kcal/mol) |
|---|---|---|
| C=CCl.O=NO | 49.2 ± 0.4 | 17.3 ± 0.4 |
| CC(Cl)ON=O | 62.4 ± 0.4 | -3.5 ± 0.4 |
| C/C(Cl)=[N+](/[O-])O | 65.1 ± 0.4 | 13.0 ± 0.4 |
| C=C[N+](=O)[O-].Cl | 68.4 ± 0.5 | 17.6 ± 0.4 |

---

B/C=C/C=O

| product | barrier (kcal/mol) | reaction energy (kcal/mol) |
|---|---|---|
| O=CC1BC1 | 44.2 ± 0.4 | 9.1 ± 0.3 |
| BC1C=CO1 | 53.1 ± 0.3 | 28.3 ± 0.4 |
| BC=C.[C-]#[O+] | 63.6 ± 0.3 | 2.3 ± 0.3 |
| BC=C=CO | 75.7 ± 0.4 | 22.4 ± 0.4 |

---

C#CC(C)Cl.CS

| product | barrier (kcal/mol) | reaction energy (kcal/mol) |
|---|---|---|
| C=C(SC)C(C)Cl | 55.7 ± 0.5 | -39.7 ± 0.5 |

---

CC/C(=C/C(=C/N)CN)CS

| product | barrier (kcal/mol) | reaction energy (kcal/mol) |
|---|---|---|
| CCC1(C=C(CN)CN)CS1 | 37.5 ± 0.8 | 4.7 ± 0.8 |
| CCC1=C[C@H](CN)[C@@H](N)SC1 | 43.8 ± 0.8 | -13.5 ± 0.8 |
| CCC1(C/C(=C/N)CN)CS1 | 53.3 ± 0.8 | -2.4 ± 0.8 |

---

CC(Cl)Cl.FB(F)F

| product | barrier (kcal/mol) | reaction energy (kcal/mol) |
|---|---|---|
| CC(F)Cl.FB(F)Cl | 46.3 ± 0.7 | 16.8 ± 0.6 |
| F.FB(F)CC(Cl)Cl | 64.9 ± 0.6 | 32.4 ± 0.6 |
| FBF.FCC(Cl)Cl | 104.1 ± 0.7 | 55.4 ± 0.6 |

---

C1C[C@@H]2N[C@H]12.S=C1BOC1

| product | barrier (kcal/mol) | reaction energy (kcal/mol) |
|---|---|---|
| S=C1COBC[C@H]2N[C@H]2C1 | 52.6 ± 0.7 | -51.2 ± 0.7 |

---

CBC.CS(=O)(=O)CCCl

| product | barrier (kcal/mol) | reaction energy (kcal/mol) |
|---|---|---|
| CB(C)O[SH](C)(=O)CCCl | 28.2 ± 0.7 | 18.9 ± 0.7 |
| C.CBCS(=O)(=O)CCCl | 40.7 ± 0.8 | -3.2 ± 0.7 |

---

CS.FC(F)CCCl

| product | barrier (kcal/mol) | reaction energy (kcal/mol) |
|---|---|---|
| CSC(F)CCCl.F | 69.6 ± 0.6 | -3.6 ± 0.6 |
| F.FC(CS)CCCl | 95.4 ± 0.6 | -4.6 ± 0.6 |